Calculated reaction path (gas phase, electronic energies; ±2 kJ/mol)

[SiH3]C/C=C/c1ccco1 → C1=CO/C(=C/C2C[SiH2]2)C1

Reactant (Å):
C -0.20 -0.50 0.53
C 1.02 -0.35 0.01
C 2.29 -0.49 0.78
Si 3.13 1.17 1.04
C -1.43 -0.33 -0.21
C -1.74 -0.05 -1.51
C -3.17 -0.03 -1.59
C -3.62 -0.30 -0.35
O -2.59 -0.48 0.51
H -0.32 -0.76 1.58
H 1.11 -0.08 -1.03
H 2.99 -1.14 0.24
H 2.11 -0.95 1.75
H 4.45 0.99 1.66
H 2.29 2.02 1.91
H 3.30 1.84 -0.27
H -1.04 0.12 -2.31
H -3.77 0.15 -2.47
H -4.61 -0.39 0.07

Transition state (Å), 233 kJ/mol above it:
C -0.21 -1.21 0.64
C 1.10 -1.20 0.13
C 2.34 -1.09 0.95
Si 1.86 0.68 0.45
C -1.15 -0.48 -0.05
C -0.87 0.44 -1.11
C -2.08 1.26 -1.19
C -2.90 0.85 -0.21
O -2.38 -0.19 0.51
H -0.41 -1.52 1.65
H 1.25 -1.29 -0.95
H 3.23 -1.54 0.54
H 2.20 -1.31 2.01
H 2.94 1.34 -0.32
H 1.40 1.39 1.65
H 0.38 0.96 -0.55
H -0.33 0.15 -2.00
H -2.28 2.05 -1.90
H -3.87 1.18 0.10

Product (Å), at 120 kJ/mol:
C -0.09 -0.94 0.61
C 1.32 -0.88 0.13
C 2.43 -1.19 1.16
Si 2.43 0.55 0.55
C -1.06 -0.22 0.05
C -0.97 0.78 -1.08
C -2.40 1.24 -1.17
C -3.10 0.58 -0.26
O -2.37 -0.31 0.49
H -0.33 -1.60 1.43
H 1.50 -1.33 -0.85
H 3.20 -1.88 0.84
H 2.08 -1.39 2.16
H 3.47 0.98 -0.40
H 1.91 1.61 1.42
H -0.26 1.58 -0.84
H -0.61 0.32 -2.00
H -2.79 1.97 -1.86
H -4.15 0.61 -0.01

Changing bonds at start, saddle and product (Å; atoms numbered as listed): Si4-H16 1.48, 1.80, 3.20; C2-Si4 2.79, 2.06, 1.86; C6-H16 5.53, 1.46, 1.09


CCOB1CC1C → C=CCBOCC

Reactant (Å):
C 0.09 -2.07 2.05
C 0.78 -1.50 0.83
O -0.17 -1.36 -0.24
B -0.57 -0.15 -0.61
C -1.41 0.69 -1.57
C -0.45 1.37 -0.51
C 0.75 2.12 -1.05
H -0.39 -3.02 1.81
H -0.67 -1.38 2.41
H 0.82 -2.23 2.84
H 1.22 -0.53 1.04
H 1.55 -2.18 0.47
H -2.47 0.83 -1.41
H -1.11 0.80 -2.61
H -0.99 1.89 0.28
H 0.46 3.09 -1.47
H 1.24 1.55 -1.84
H 1.49 2.31 -0.27

Transition state (Å), 142 kJ/mol above it:
C 0.20 -2.00 1.99
C 0.66 -0.93 1.03
O -0.08 -1.04 -0.17
B -0.29 0.08 -0.96
C -1.51 0.93 -1.48
C -0.55 1.62 -0.56
C 0.76 1.57 -1.16
H 0.32 -2.98 1.54
H -0.85 -1.86 2.24
H 0.79 -1.96 2.91
H 0.51 0.06 1.47
H 1.72 -1.04 0.81
H -2.48 0.69 -1.04
H -1.58 1.28 -2.50
H -0.71 1.84 0.48
H 0.93 2.03 -2.13
H 0.72 0.33 -1.80
H 1.62 1.62 -0.51

Product (Å), at -60 kJ/mol:
C -0.22 -2.95 1.27
C 0.63 -1.71 1.08
O -0.17 -0.66 0.55
B 0.13 -0.07 -0.63
C -0.77 1.13 -1.10
C -0.30 2.37 -0.40
C 0.36 3.38 -0.98
H -0.61 -3.29 0.31
H -1.06 -2.73 1.93
H 0.37 -3.75 1.71
H 1.02 -1.37 2.04
H 1.47 -1.91 0.41
H -1.82 0.94 -0.83
H -0.72 1.28 -2.18
H -0.47 2.41 0.67
H 0.56 3.37 -2.04
H 1.08 -0.45 -1.25
H 0.70 4.23 -0.41

Bond lengths, start to saddle to product (Å; atoms in order): B4-C6 1.53, 1.61, 2.49; C7-H17 1.09, 1.39, 3.90; B4-H17 2.77, 1.33, 1.20